Isomers, calculated energies in kcal/mol (gas phase, electronic energies; best shapes found; machine-learned potential, ±0.7 kcal/mol)

CN1C(=O)CC=C1CC=S < CN1C(=O)C=C[C@@]12C[C@@H]2S < Cn1c(O)ccc1CC=S < C[N+]1=C(CC=S)CC=C1[O-] < C/N=C(/C=C\C=O)CC=S
0, 8, 9, 30, 36